Computed reactant, transition state and product (gas phase, no zero-point energy; from a machine-learned potential, ±0.03 eV)

C=C[C@H]1C[C@@H]2O[C@](NC)(O1)O2 → C=CC(CC=O)OC(=O)NC

22
reactant, positions in Å
C -3.291 -0.730 0.425
C -2.273 0.120 0.522
C -1.006 -0.035 -0.248
C -0.807 1.092 -1.284
C 0.686 1.299 -1.415
O 1.335 0.041 -1.232
C 1.254 0.401 0.187
N 2.317 0.100 1.020
C 2.476 -1.308 1.367
O 0.079 -0.077 0.711
O 1.157 1.781 -0.150
H -3.229 -1.605 -0.207
H -4.211 -0.573 0.970
H -2.331 0.992 1.163
H -1.004 -0.990 -0.772
H -1.260 0.786 -2.226
H -1.268 2.024 -0.960
H 1.043 1.868 -2.269
H 3.155 0.504 0.630
H 1.611 -1.635 1.935
H 3.358 -1.405 1.994
H 2.591 -1.952 0.492

22
transition state, 0.53 eV above the reactant
C -3.215 -0.929 0.186
C -2.270 -0.007 0.350
C -0.966 -0.053 -0.365
C -0.751 1.110 -1.327
C 0.754 1.231 -1.526
O 1.371 0.055 -1.571
C 1.219 0.504 0.357
N 2.265 0.121 1.065
C 2.337 -1.182 1.703
O 0.082 -0.101 0.662
O 1.220 1.736 -0.152
H -3.054 -1.782 -0.460
H -4.172 -0.851 0.680
H -2.433 0.846 0.997
H -0.851 -0.986 -0.911
H -1.240 0.858 -2.269
H -1.172 2.040 -0.947
H 1.054 2.003 -2.243
H 3.108 0.615 0.838
H 1.749 -1.195 2.617
H 3.376 -1.384 1.944
H 1.968 -1.951 1.028

22
product, -1.23 eV relative to the reactant
C -3.091 -0.438 0.484
C -2.004 0.320 0.355
C -0.833 -0.115 -0.470
C -0.536 0.832 -1.621
C 0.430 0.272 -2.629
O 0.835 -0.865 -2.633
C 0.879 0.690 1.003
N 1.978 0.293 1.680
C 2.506 -1.056 1.681
O 0.347 -0.350 0.331
O 0.445 1.825 0.999
H -3.155 -1.413 0.018
H -3.945 -0.104 1.056
H -1.937 1.291 0.827
H -1.031 -1.105 -0.877
H -1.467 1.046 -2.158
H -0.166 1.790 -1.256
H 0.750 0.980 -3.413
H 2.418 1.011 2.222
H 1.823 -1.752 2.164
H 3.445 -1.051 2.227
H 2.689 -1.401 0.667

Changing bonds at start, saddle and product (Å; atoms numbered as listed): C5–O11 1.43, 1.54, 3.95; O6–C7 1.47, 1.98, 3.96


COC(C)(C)NO → CC(C)=NO.CO (loss of methanol)

18
reactant, positions in Å
C -0.052 -1.496 1.427
O 0.841 -0.651 0.718
C 0.286 0.294 -0.191
C 1.407 1.291 -0.428
C -0.954 0.980 0.351
N 0.003 -0.281 -1.503
O -1.055 -1.252 -1.411
H -0.663 -0.929 2.133
H 0.575 -2.183 1.987
H -0.702 -2.059 0.759
H 1.091 2.056 -1.133
H 1.680 1.753 0.517
H 2.285 0.781 -0.824
H -0.729 1.431 1.315
H -1.779 0.283 0.467
H -1.258 1.762 -0.342
H 0.815 -0.843 -1.746
H -1.672 -0.942 -2.077

18
transition state, 2.23 eV above the reactant
C 0.176 -1.672 1.370
O 0.944 -0.853 0.513
C 0.111 0.566 -0.433
C 1.285 1.488 -0.412
C -1.110 0.960 0.323
N 0.073 -0.226 -1.537
O -1.213 -0.898 -1.587
H -0.079 -1.121 2.278
H 0.762 -2.546 1.660
H -0.746 -2.012 0.891
H 1.015 2.395 -0.956
H 1.555 1.746 0.607
H 2.133 1.026 -0.910
H -0.831 1.406 1.274
H -1.773 0.116 0.480
H -1.648 1.701 -0.269
H 0.744 -0.975 -0.754
H -1.277 -1.105 -2.521

18
product, -0.02 eV relative to the reactant
C 0.239 -2.047 1.639
O 1.238 -1.122 1.241
C -0.054 0.865 -0.814
C 1.147 1.752 -0.801
C -1.238 1.248 0.014
N 0.028 -0.184 -1.542
O -1.153 -0.959 -1.481
H 0.193 -2.020 2.725
H 0.485 -3.065 1.328
H -0.740 -1.784 1.236
H 0.862 2.768 -1.077
H 1.568 1.789 0.205
H 1.900 1.390 -1.495
H -0.899 1.736 0.927
H -1.849 0.388 0.262
H -1.855 1.960 -0.536
H 1.199 -1.051 0.284
H -0.952 -1.667 -2.097

Changing bonds at start, saddle and product (Å; atoms numbered as listed): O2–C3 1.42, 1.90, 3.14; N6–H17 1.02, 1.27, 2.34; O2–H17 2.47, 1.29, 0.96


CCC1(C)CN=NCO1 → C=C(C)CC.C=O.N#N

21
reactant, positions in Å
C 1.567 1.384 0.606
C 0.110 0.954 0.695
C -0.352 0.047 -0.450
C -0.317 0.755 -1.788
C -1.733 -0.507 -0.169
N -1.788 -1.554 0.880
N -0.762 -2.172 1.196
C 0.522 -1.891 0.546
O 0.506 -1.093 -0.598
H 2.229 0.522 0.549
H 1.751 2.002 -0.271
H 1.843 1.967 1.484
H -0.540 1.832 0.694
H -0.069 0.453 1.650
H -0.649 0.075 -2.571
H 0.695 1.076 -2.023
H -0.971 1.626 -1.775
H -2.154 -0.961 -1.068
H -2.423 0.270 0.160
H 0.928 -2.858 0.258
H 1.153 -1.471 1.339

21
transition state, 1.71 eV above the reactant
C 1.489 1.499 0.532
C 0.029 1.092 0.660
C -0.521 0.219 -0.450
C -0.218 0.662 -1.855
C -1.823 -0.296 -0.214
N -1.825 -2.083 0.849
N -0.838 -2.543 1.198
C 0.781 -1.868 0.541
O 0.583 -1.129 -0.490
H 2.144 0.631 0.481
H 1.659 2.097 -0.362
H 1.786 2.100 1.392
H -0.598 1.987 0.688
H -0.141 0.583 1.612
H -0.653 -0.035 -2.567
H 0.855 0.711 -2.027
H -0.652 1.648 -2.023
H -2.418 -0.620 -1.055
H -2.367 0.077 0.641
H 1.151 -2.863 0.325
H 1.127 -1.413 1.472

21
product, -1.24 eV relative to the reactant
C 1.287 1.737 0.709
C -0.238 1.702 0.632
C -0.764 0.691 -0.350
C -0.351 0.864 -1.780
C -1.561 -0.310 0.038
N -2.167 -3.681 1.744
N -1.109 -3.531 1.496
C 1.288 -1.933 -0.302
O 2.080 -1.336 -0.989
H 1.686 0.756 0.966
H 1.728 2.027 -0.243
H 1.618 2.448 1.463
H -0.602 2.691 0.335
H -0.655 1.493 1.618
H -0.910 0.201 -2.436
H 0.712 0.647 -1.906
H -0.514 1.893 -2.106
H -1.953 -1.026 -0.673
H -1.843 -0.430 1.076
H 0.600 -2.680 -0.727
H 1.215 -1.766 0.782

Changing bonds at start, saddle and product (Å; atoms numbered as listed): C3–O9 1.43, 1.74, 3.55; C5–N6 1.48, 2.08, 3.83; N7–C8 1.47, 1.87, 3.40